Easiest reactions found, calculated (gas phase, no zero-point energy; products apart; machine-learned potential, ±1.8 kJ/mol)

{
  "reactant": "C=CCC(N)=S",
  "reactions_kj_mol": [
    {
      "product": "C=CCC(=N)S",
      "barrier": 171,
      "reaction_energy": 45,
      "type": "[1,3] hydrogen shift"
    },
    {
      "product": "N[C@@]12C[C@@H]1CS2",
      "barrier": 216,
      "reaction_energy": 103
    },
    {
      "product": "C=C/C=C(\\N)S",
      "barrier": 228,
      "reaction_energy": 50,
      "type": "[1,3] hydrogen shift"
    },
    {
      "product": "C=CC.N=C=S",
      "barrier": 229,
      "reaction_energy": 68,
      "type": "loss of propene"
    },
    {
      "product": "N=C1CCCS1",
      "barrier": 310,
      "reaction_energy": -43
    }
  ]
}